Easiest reactions found, calculated (gas phase, no zero-point energy; relative to separate molecules; products apart, ions in contact; closed-shell steps only; from a machine-learned potential)

# CNC(C)N(/C=C/N)OC

| product | reaction energy (kJ/mol) | barrier (kJ/mol) | kind |
|---|---|---|---|
| C=O.CNC(C)/N=C\CN | -76 ± 3 | 112 ± 3 | loss of formaldehyde |
| CNC(C)N(/[C-]=C/[NH3+])OC | +260 ± 3 | 285 ± 3 | [1,3] hydrogen shift |

# COC(C)/C=N/O

| product | reaction energy (kJ/mol) | barrier (kJ/mol) | kind |
|---|---|---|---|
| COC(C)/C=[NH+]/[O-] | +51 ± 2 | 241 ± 2 | [1,2] hydrogen shift |
| C/C=C/NO.C=O | +100 ± 2 | 241 ± 2 | loss of formaldehyde |
| C/C=C\NO.C=O | +103 ± 2 | 248 ± 2 | loss of formaldehyde |
| COC(C)C#N.O | -125 ± 2 | 256 ± 2 | loss of water |
| COC(C)CN=O | +70 ± 2 | 322 ± 2 | [1,3] hydrogen shift |
| C/C=C/N=O.CO | +120 ± 2 | 330 ± 2 | loss of methanol |

# C=N/N=C/NC.CC(=N)SN

| product | reaction energy (kJ/mol) | barrier (kJ/mol) | kind |
|---|---|---|---|
| C=NNC(NC)NSC(C)=N | -7 ± 3 | 144 ± 3 | addition |
| C=[N+]=N/C=N\C.CC=N.N[S-] | +234 ± 9 | 333 ± 9 |  |

# CC(C)C(C)(C)C#CO

| product | reaction energy (kJ/mol) | barrier (kJ/mol) | kind |
|---|---|---|---|
| C=CC.CC(C)=C=CO | +62 ± 2 | 236 ± 2 | loss of propene |
| CC(C)C(C)(C)C=C=O | -125 ± 2 | 253 ± 2 |  |
| CC1(C)C(=CO)C1(C)C | -29 ± 2 | 311 ± 8 |  |
| C#CO.C=C(C)C(C)C | +106 ± 2 | 410 ± 2 |  |

# C#C[SiH3].CC(=O)N(C)N

| product | reaction energy (kJ/mol) | barrier (kJ/mol) | kind |
|---|---|---|---|
| C#C[SiH2]OC(C)N(C)N | -121 ± 3 | 124 ± 3 | addition |
| C#CC(C)=O.CN(N)[SiH3] | +56 ± 3 | 200 ± 3 |  |
| CC(OC=C=[SiH2])N(C)N | +124 ± 3 | 232 ± 3 | addition |

# CCC(CC)C(N)CO

| product | reaction energy (kJ/mol) | barrier (kJ/mol) | kind |
|---|---|---|---|
| C=C(N)C(CC)CC.O | +24 ± 3 | 313 ± 3 | loss of water |
| CCC(=CCO)CC.N | +63 ± 3 | 321 ± 3 | loss of ammonia |
| CCCCC.N=CCO | +71 ± 3 | 423 ± 3 |  |
| C=O.CCC(CC)CN | +91 ± 3 | 426 ± 3 | loss of formaldehyde |
| CCC(CC)C(O)CN | +3 ± 3 | 518 ± 9 |  |

# SNC(Br)ON1C=NCC1

| product | reaction energy (kJ/mol) | barrier (kJ/mol) | kind |
|---|---|---|---|
| Br.S/N=C\ON1C=NCC1 | +61 ± 3 | 83 ± 3 | loss of hydrogen bromide |
| C1=NCCN1.O=C(Br)NS | -150 ± 3 | 172 ± 3 |  |

# C#C/C=C(/C)O.CC1CN1C#N

| product | reaction energy (kJ/mol) | barrier (kJ/mol) | kind |
|---|---|---|---|
| C#C[C@H](C(=C)O)C(=N)N1C[C@@H]1C | -37 ± 4 | 149 ± 4 | addition |
| C[C@H]1CN1C1=N[C@](C)(O)C=C=C1 | +4 ± 4 | 180 ± 4 | [4+2] cycloaddition |
| C/C(O)=C/C1=CC(C)CN1C#N | -260 ± 4 | 217 ± 9 |  |

# FC1=C(Cl)CNC1=S

| product | reaction energy (kJ/mol) | barrier (kJ/mol) | kind |
|---|---|---|---|
| FC1=C(Cl)CN=C1S | +39 ± 2 | 175 ± 2 | [1,3] hydrogen shift |
| FC1=C([S-])[NH+]=CC1Cl | +151 ± 2 | 233 ± 2 | [1,2] hydrogen shift |
| C=C(Cl)C1(F)SC1=N | +134 ± 2 | 294 ± 9 | [3,3] sigmatropic shift |
| Fc1c(Cl)c[nH]c1S | +6 ± 2 | 312 ± 2 | [1,5] hydrogen shift |
| C=NC(=S)/C(F)=C/Cl | +116 ± 2 | 375 ± 3 |  |

# C[C@H]1C(=N)[C@@]1(C)O

| product | reaction energy (kJ/mol) | barrier (kJ/mol) | kind |
|---|---|---|---|
| C/C=C(\N)C(C)=O | -164 ± 2 | 44 ± 2 |  |
| C/C=C(/C)O.[C-]#[NH+] | +1 ± 2 | 146 ± 2 | retro-[2+1] cycloaddition |

# S=NC1=C2C(=S)C12

| product | reaction energy (kJ/mol) | barrier (kJ/mol) | kind |
|---|---|---|---|
| S=C=C1C=C1N=S | -94 ± 9 | 78 ± 9 | ring opening |

# CCCOCN=O

| product | reaction energy (kJ/mol) | barrier (kJ/mol) | kind |
|---|---|---|---|
| C=NO.CCC=O | -41 ± 2 | 183 ± 2 |  |
| CCCO/C=N/O | -90 ± 2 | 247 ± 2 | [1,3] hydrogen shift |